Computed activation energies (electronic energies, gas phase; relative to separate molecules; closed-shell steps only)

Reactions of CC(C)=C=C=O
  C=C(C)C=C=O   activation energy 62.9 ± 0.2 kcal/mol  ([1,3] hydrogen shift)
  CC1CC1=C=O   activation energy 65.9 ± 2.0 kcal/mol
  CC1=C(C=O)C1   activation energy 74.2 ± 0.2 kcal/mol
  C=C(C)C#CO   activation energy 77.3 ± 0.2 kcal/mol  ([1,5] hydrogen shift)
  CC#CC(C)=O   activation energy 82.3 ± 0.3 kcal/mol  ([1,3] shift of a group)

---

Reactions of CCN(CC)C(C)=N
  C=C.CC/N=C(\C)N   activation energy 55.7 ± 0.6 kcal/mol  (loss of ethylene)
  C=C(N)N(CC)CC   activation energy 63.3 ± 0.6 kcal/mol  ([1,3] hydrogen shift)
  CC#N.CCNCC   activation energy 65.3 ± 0.6 kcal/mol
  C=C.CCNC(C)=N   activation energy 78.0 ± 0.6 kcal/mol  (loss of ethylene)
  C.CCN(C#N)CC   activation energy 106.1 ± 0.6 kcal/mol  (loss of methane)

---

Reactions of C=NC1=C(N)C(C)C1
  C/N=C1/CC(C)C1=N   activation energy 35.8 ± 0.6 kcal/mol  ([1,5] hydrogen shift)
  C=NC(=C)/C(N)=C/C   activation energy 36.0 ± 0.6 kcal/mol  (ring opening)
  C[C@@H]1CC2=NC[C@@]21N   activation energy 60.6 ± 0.6 kcal/mol  (ring closure (ring of 4))
  C/N=C1\[C@@H]2[C@@H](C)[C@]12N   activation energy 66.3 ± 0.6 kcal/mol
  C/N=C1/C[C@@H]2C[C@]12N   activation energy 85.3 ± 0.6 kcal/mol
  C=NC(=C=N)CCC   activation energy 93.5 ± 0.6 kcal/mol

---

Reactions of C=C(C)[SiH2]Cl.O=[O+][O-]
  CC1([SiH2]Cl)COOO1   activation energy 1.5 ± 0.6 kcal/mol  ([3+2] cycloaddition)
  C=C(C)[SiH](Cl)OOO   activation energy 15.5 ± 0.7 kcal/mol  (addition)

---

Reactions of C#C/N=N/C(C)(F)C(C)C
  C#CN/N=C(/C)F.C=CC   activation energy 52.3 ± 0.7 kcal/mol  (loss of propene)

---

Reactions of C=C[SiH2]Cl.Nc1ccccc1
  N[C@]12C=C[C@H](C=C1)C[C@@H]2[SiH2]Cl   activation energy 32.7 ± 0.8 kcal/mol  ([4+2] cycloaddition)
  N[C@]12C=C[C@H](C=C1)[C@@H]([SiH2]Cl)C2   activation energy 33.4 ± 0.8 kcal/mol  ([4+2] cycloaddition)
  N=C1C=CC=CC1CC[SiH2]Cl   activation energy 41.6 ± 0.8 kcal/mol  (addition)
  C[C@@H]([SiH2]Cl)[C@@H]1C=CC=CC1=N   activation energy 41.9 ± 0.8 kcal/mol  (addition)
  C=C[Si@@H](Cl)[C@H]1C=CCC=C1N   activation energy 44.0 ± 0.8 kcal/mol  (addition)
  C=C[SiH](Cl)C1(N)C=CCC=C1   activation energy 45.9 ± 0.8 kcal/mol  (addition)
  NC1=CC=CC(C/C=[SiH]/Cl)C1   activation energy 57.1 ± 0.8 kcal/mol  (addition)
  C=C([SiH2]Cl)C1C=CCC(N)=C1   activation energy 62.0 ± 0.8 kcal/mol  (addition)

---

Reactions of [N-]=[N+]=N.[SiH3]Cl
  N=NN[SiH2]Cl   activation energy 23.8 ± 0.4 kcal/mol  (addition)
  Cl.[N-]=[N+]=N[SiH3]   activation energy 25.4 ± 0.4 kcal/mol
  N#N.N[SiH2]Cl   activation energy 31.1 ± 0.4 kcal/mol
  [N-]=[NH+]N[SiH2]Cl   activation energy 32.8 ± 0.4 kcal/mol  (addition)
  [H][H].[N-]=[N+]=N[SiH2]Cl   activation energy 42.0 ± 0.3 kcal/mol

---

Reactions of C=CC(C)=C=NC(=C=O)CC
  CCC1=C([O-])CC=C(C)C#[N+]1   activation energy 27.7 ± 0.9 kcal/mol  (ring closure (ring of 7))
  CCC(=C=O)/N=C1/CC=C1C   activation energy 35.3 ± 0.8 kcal/mol  (ring closure (ring of 4))
  C=CC(C)=C=N/C(C=O)=C/C   activation energy 68.5 ± 0.8 kcal/mol  ([1,3] hydrogen shift)
  C/C=C1\C\C1=N/C(=C=O)CC   activation energy 71.7 ± 0.8 kcal/mol

---

Reactions of C=CC1(C#N)CO1
  C=C=C(C#N)CO   activation energy 75.1 ± 0.5 kcal/mol

---

Reactions of CBC.Cl[SiH2]Br
  BC.C[SiH](Cl)Br   activation energy 17.1 ± 0.4 kcal/mol
  CB(C)Cl.[SiH3]Br   activation energy 17.1 ± 0.4 kcal/mol

---

Reactions of OB(O)[SiH2]Cl.[SiH4]
  O[BH-]([OH+][SiH3])[SiH2]Cl   activation energy 27.4 ± 0.4 kcal/mol  (addition)
  OB(O)[SiH3].[SiH3]Cl   activation energy 40.2 ± 0.4 kcal/mol
  OB(O[SiH3])[SiH2]Cl.[H][H]   activation energy 42.3 ± 0.4 kcal/mol
  OBO.[SiH3][SiH2]Cl   activation energy 62.0 ± 0.4 kcal/mol

---

Reactions of CC(C)(C)[SiH2]Cl.S
  CC(C)(C)[SiH](S)Cl.[H][H]   activation energy 48.7 ± 0.5 kcal/mol
  CC(C)C.S[SiH2]Cl   activation energy 53.2 ± 0.5 kcal/mol